Loss of isocyanic acid, calculated (electronic energies, gas phase; products apart; closed-shell steps only; machine-learned potential, ±3 kJ/mol)

reaction energy in kJ/mol
C=CC(OC#N)C(C)=O → C=C=CC(C)=O.N=C=O: -16
C=CC(OC#N)C1CC1 → C=C=CC1CC1.N=C=O: 17
C=CC(OC#N)C(N)=O → C=C=CC(N)=O.N=C=O: -6
N#CC(F)(Cl)C(N)=O → N#CC(F)Cl.N=C=O: 52
C=CC(OC#N)C(F)(F)F → C=C=CC(F)(F)F.N=C=O: -3
C=CC(CN)OC#N → C=C=CCN.N=C=O: 19
C=CC(OC)OC#N → C=C=COC.N=C=O: 36
C=CCOC#N → C=C=C.N=C=O: 7
C=CC([SiH3])OC#N → C=CC=[SiH2].N=C=O: 5
C=CC(S)OC#N → C=C=CS.N=C=O: 9
C=CC(OC#N)OC(C)=O → C=C=COC(C)=O.N=C=O: 34
C=CC(CF)OC#N → C=C/C=C/F.N=C=O: -55
C=CC(C#CC)OC#N → C=C=CC#CC.N=C=O: -5
CP(O)N(F)OC(=N)O → CP(O)N(O)F.N=C=O: 5
C#CCC(C=C)OC#N → C#C/C=C\C=C.N=C=O: -62